[1,3] hydrogen shift, calculated barrier and reaction energy (gas phase, electronic energies; closed-shell steps only; ±0.6 kcal/mol)

(barrier, reaction energy; kcal/mol)
C=C(S)OC(C)(Cl)CF | CC(=S)OC(C)(Cl)CF | 48.9 | -12.9
C=C(S)C1OCC1=O | CC(=S)C1OCC1=O | 56.9 | -2.5
C=NC(C)CC=N | C=NC(C)/C=C/N | 67.6 | 1.9
CNP(Br)CC=O | CNP(Br)/C=C\O | 68.4 | 7.8
CC1(C)C(=N)NN(F)C1=S | CC1(C)C(=S)N(F)N=C1N | 50.7 | -7.0
CC1=NNSC1Cl | C=C1NNSC1Cl | 80.6 | 14.2